Loss of chloride, calculated (electronic energies, gas phase; relative to separate molecules; products in contact; closed-shell steps only; from a machine-learned potential)

(reaction energy; kcal/mol)
OBN1CC1F.OC=C=C(O)Cl>>O=CC#CO.OB[NH+]1CC1F.[Cl-]  -9.2 ± 0.8
C=C(C)/C=N\Cl.O/C=C(\O)S>>C=C(C)C=N.O=CC(O)=[SH+].[Cl-]  16.3 ± 2.1
CC(S)(Cl)CS.Cc1csc(=O)[nH]1>>CC(=S)CS.Cc1csc(O)[nH+]1.[Cl-]  5.8 ± 0.9
Cl[C@H]1N[C@H]2C=CO[C@H]2N1>>O=CCc1c[nH+]c[nH]1.[Cl-]  -0.3 ± 0.6
C[C@H]1C[C@H](Cl)CCN1>>CC1CC=CC[NH2+]1.[Cl-]  7.2 ± 0.6
ClN1CC1>>C=[N+]=C.[Cl-]  18.2 ± 0.3